[R]C=C with methanethiol (addition): calculated barriers against R (gas phase, electronic energies; relative to separate molecules; lowest routes found; from a machine-learned potential)

R = fluoromethyl: C=CCF.CS → CSC(C)CF

barrier, reaction energy (kcal/mol)
R = phenyl, 40.2 ± 0.7, -23.4 ± 0.7
R = hydroxy, 40.4 ± 0.4, -24.0 ± 0.3
R = mercapto, 41.2 ± 0.4, -24.7 ± 0.3
R = tert-butyl, 42.6 ± 0.6, -22.7 ± 0.6
R = silyl, 43.2 ± 0.4, -23.5 ± 0.4
R = methyl, 43.9 ± 0.4, -24.4 ± 0.4
R = oxiranyl, 44.3 ± 0.5, -25.0 ± 0.5
R = fluoromethyl, 44.9 ± 0.5, -26.0 ± 0.4
R = H, 45.5 ± 0.3, -25.4 ± 0.3
R = trimethylsilyl, 46.7 ± 0.6, -24.4 ± 0.6